Calculated reactions, lowest barriers found (electronic energies, gas phase; relative to separate molecules; machine-learned potential, ±0.8 kcal/mol)

Reactions of CC(=O)/C=C\C#N.O=COO
* C/C(O)=C/C(C#N)OOC=O, energy change -6 kcal/mol, Ea = 29 kcal/mol  (addition)
* CC(O)(/C=C\C#N)OOC=O, energy change -7 kcal/mol, Ea = 35 kcal/mol  (addition)
* C/C(O)=C/C(C#N)C(=O)OO, energy change -14 kcal/mol, Ea = 44 kcal/mol  (addition)
* C/C(=C/CC#N)OC(=O)OO, energy change -16 kcal/mol, Ea = 56 kcal/mol  (addition)
* CC(=O)[C@H]1C=C=N[C@H](OO)O1, energy change 48 kcal/mol, Ea = 60 kcal/mol  ([4+2] cycloaddition)

Reactions of C=CC(=O)CC.Oc1ccccc1
* CCC(=O)[C@H]1C[C@H]2C=C[C@@H]1C=C2O, energy change 3 kcal/mol, Ea = 32 kcal/mol  ([4+2] cycloaddition)
* CCC(=O)C(C)Oc1ccccc1, energy change -17 kcal/mol, Ea = 52 kcal/mol  (addition)

Reactions of CC(=O)/C=C/CC(C)=O.Oc1ccccc1
* CC(=O)CCC(Oc1ccccc1)C(C)=O, energy change -15 kcal/mol, Ea = 52 kcal/mol  (addition)

Reactions of CC(=O)/C=C/CCl.Oc1ccccc1
* CC(=O)C[C@H](CCl)[C@@H]1C=CC=CC1=O, energy change -7 kcal/mol, Ea = 29 kcal/mol  (addition)